Lowest calculated barriers found (gas phase, electronic energies; products apart; closed-shell steps only; from a machine-learned potential)

reactant: C/C(Br)=C\F
product: Br.C=C=CF
reaction energy: +152 ± 2 kJ/mol
barrier: 318 ± 1 kJ/mol

reactant: C/C(Br)=C\F
product: F[C@H]1C[C@@H]1Br
reaction energy: +45 ± 1 kJ/mol
barrier: 339 ± 8 kJ/mol

reactant: C/C(Br)=C\F
product: C/C(F)=C\Br
reaction energy: -7 ± 1 kJ/mol
barrier: 347 ± 2 kJ/mol

reactant: C/C(Br)=C\F
product: BrC1=CC1.F
reaction energy: +196 ± 1 kJ/mol
barrier: 424 ± 2 kJ/mol

reactant: CCC1=NC(=O)[C@H](C)[C@@H](C)O1
product: C/C=C/C.CCC(=O)N=C=O
reaction energy: +74 ± 3 kJ/mol
barrier: 200 ± 3 kJ/mol

reactant: CCC1=NC(=O)[C@H](C)[C@@H](C)O1
product: C=CC(C)C(=O)/N=C(\O)CC
reaction energy: +35 ± 3 kJ/mol
barrier: 273 ± 3 kJ/mol

reactant: CCC1=NC(=O)[C@H](C)[C@@H](C)O1
product: CCC1=NC(O)=C(C)C(C)O1
reaction energy: +45 ± 3 kJ/mol
barrier: 292 ± 3 kJ/mol

reactant: CCC1=NC(=O)[C@H](C)[C@@H](C)O1
product: C=CO/C(CC)=N\C(O)=C/C
reaction energy: +180 ± 3 kJ/mol
barrier: 295 ± 3 kJ/mol

reactant: CCC1=NC(=O)[C@H](C)[C@@H](C)O1
product: C=C[C@@H](C)O[C@@H](CC)N=C=O
reaction energy: +97 ± 3 kJ/mol
barrier: 309 ± 3 kJ/mol

reactant: CCC1=NC(=O)[C@H](C)[C@@H](C)O1
product: C/C=C(\C)O/C(CC)=N\C=O
reaction energy: +112 ± 3 kJ/mol
barrier: 347 ± 3 kJ/mol